Loss of ketene: 6 computed examples (gas phase, no zero-point energy; products apart; closed-shell steps only)

reaction energy, barrier in kcal/mol
- CC(=O)N(C)CF → C=C=O.CNCF: 38.6 ± 0.5, 75.5 ± 0.5
- CC(=O)CCC(=O)N(C)C → C=C=O.CCC(=O)N(C)C: 30.5 ± 0.7, 92.8 ± 0.7
- CN(CCF)C(=O)C[SiH3] → C=C=O.CN([SiH3])CCF: 32.5 ± 0.6, 46.5 ± 0.7
- CC(=O)OCN(C)C(=O)CO → C=C=O.CN(CO)C(=O)CO: 37.6 ± 0.8, 82.5 ± 0.8
- CN(COC(F)(F)F)C(=O)C[Si](C)(C)C → C=C=O.CN(COC(F)(F)F)[Si](C)(C)C: 26.5 ± 1.1, 50.3 ± 1.1
- CC(=O)N(C)CCl → C=C=O.CNCCl: 38.5 ± 0.5, 75.7 ± 0.5